Easiest reactions found, calculated (electronic energies, gas phase; reactants and products apart; closed-shell steps only; machine-learned potential)

CC/C(O)=N/C#CF

| product | barrier (kcal/mol) | reaction energy (kcal/mol) |
|---|---|---|
| CCC(=O)N=C=CF | 25.1 ± 0.6 | -19.4 ± 0.6 |

C=C/C(C)=N/OCS

| product | barrier (kcal/mol) | reaction energy (kcal/mol) |
|---|---|---|
| CC1=CCN1OCS | 44.2 ± 0.6 | +22.4 ± 0.6 |
| C=C/C(C)=N/O.C=S | 46.9 ± 0.6 | +18.2 ± 0.6 |
| C=CC(C)=N.O=CS | 60.0 ± 2.1 | -24.3 ± 0.6 |

CC1(O)C=C1.FC1(F)CO1

| product | barrier (kcal/mol) | reaction energy (kcal/mol) |
|---|---|---|
| CC(=O)/C=C\CC(O)(F)F | 43.7 ± 0.7 | -96.2 ± 0.7 |
| CC1(OC(F)(F)CO)C=C1 | 50.2 ± 0.7 | -37.3 ± 0.7 |

C=C1C(=C)[C@](C)(N)C[C@@H]1C

| product | barrier (kcal/mol) | reaction energy (kcal/mol) |
|---|---|---|
| C=C1[C@@H](C)C[C@]2(N)C[C@]12C | 76.6 ± 2.1 | +4.8 ± 0.7 |